Computed reactions, easiest found (electronic energies, gas phase; relative to separate molecules; products apart, ions in contact; closed-shell steps only)

product, barrier, reaction energy (kJ/mol)

From ClC1C=COC1.N#CC(=O)CP
N#C/C(=C/P)O[C@@H]1C[C@@H](Cl)CO1	140 ± 4	-44 ± 4  (addition)
N#C/C(=C/P)O[C@@H]1COC[C@H]1Cl	182 ± 4	-19 ± 4  (addition)
PCC1=C=N[C@@H]2[C@@H](OC[C@H]2Cl)O1	204 ± 4	+130 ± 4  ([4+2] cycloaddition)

From C/C=C/CNCCC
C=CC=C.CCCN	317 ± 2	+67 ± 2  (loss of butadiene)

From CCC#CSC(C)=O
C=C=O.CCC=C=S	226 ± 2	+87 ± 2  (loss of ketene)
C=C(O)SC#CCC	299 ± 2	+75 ± 2  ([1,3] hydrogen shift)

From C=NN(CP)C1(O)NSS1
C=NN(CP)C(=O)NSS	20 ± 3	-160 ± 3
C=NN(CP)/C(O)=[NH+]/S[S-]	55 ± 3	-42 ± 3  (ring opening)
C=NN(CP)C(O)([S-])[NH+]=S	131 ± 9	+88 ± 9  (ring opening)
C=NN(CP)C(=O)SSN	154 ± 3	-116 ± 3

From C[SiH2]C(N)SCO
C[SiH2]C=N.OCS	168 ± 2	+99 ± 2
C[Si@@H]1OCS[C@H]1N.[H][H]	198 ± 2	-51 ± 2  (loss of hydrogen)
C=O.C[SiH2]C(N)S	234 ± 2	+89 ± 2  (loss of formaldehyde)
C[SiH](N)CSCO	260 ± 2	-127 ± 2

From C=CC(=S)/C(=C/OC)ON=C
C#N.C=CC(=S)C(=O)COC	88 ± 3	-137 ± 3  (loss of hydrogen cyanide)

From CC1=NC(Cl)OCC1
CC1=CCOC=N1.Cl	140 ± 3	+61 ± 2  (loss of hydrogen chloride)
CC1(Cl)CCOC=N1	148 ± 2	-20 ± 2  ([1,3] shift of a group)
C/C(CCCl)=N/C=O	275 ± 2	+1 ± 2
C=C1CCOC(Cl)N1	300 ± 2	+18 ± 2  ([1,3] hydrogen shift)
CC(=C/CO)/N=C\Cl	309 ± 2	+73 ± 2
CC(CC=O)/N=C/Cl	318 ± 2	+40 ± 2
CC1=CCOC(Cl)N1	323 ± 2	+10 ± 2

From CC#COBr.N=NC(=S)C=O
CC#C[O-].N=N/C(C=O)=[S+]\Br	-4 ± 9	-72 ± 9  (halogen transfer)